Easiest reactions found, calculated (electronic energies, gas phase; closed-shell steps only; ±0.4 kcal/mol)

Reactions of C#C/C=C/C[SiH3]

| product | barrier (kcal/mol) | reaction energy (kcal/mol) |
|---|---|---|
| C=C=CC1C[SiH2]1 | 55.9 | +11.5 |
| C#CCC1C[SiH2]1 | 57.4 | +13.2 |